Computed reactions and barriers (gas phase, no zero-point energy)

C[C@@H]1C[C@H:1]2[NH:2][C@@H]1C[P:3]2[SiH3:4] → C[C@@H]1C[CH:1]=[P:3]C[C@H]1[NH:2][SiH3:4] (rearrangement): broken C1–N2, P3–Si4; formed N2–Si4; ΔE = -0.10 ± 0.03 eV; activation energy 1.55 ± 0.03 eV

C[C@@H]1C[C@H:1]2N[C@@H]1C[P:2]2[SiH3:3] → C[C@@H]1C[C@H:1]2N[C@@H]1C[PH:2][SiH2:3]2 (rearrangement): broken C1–P2, Si3–H4; formed C1–Si3, P2–H4; ΔE = -0.18 ± 0.03 eV; activation energy 2.73 ± 0.03 eV

C[C@H]1[C@H]2C[P:4]([SiH3])[C@@H:2]([CH2:1]1)[NH:3]2 → C[C@H]1[C@@H](C[PH:4][SiH3])[NH:3][CH:2]=[CH:1]1 (rearrangement): broken C1–H5, C2–P4, N3–H6; formed N3–H5, P4–H6; ΔE = 0.63 ± 0.03 eV; activation energy 3.52 ± 0.03 eV

C[C@H]1[C@H]2CP([SiH3])[C@@H:2]([CH2:1]1)[NH:3]2 → C[C@H]1[C@H]([NH2:3])CP([SiH3])[CH:2]=[CH:1]1 (rearrangement): broken C1–H4, C2–N3; formed N3–H4; ΔE = 0.18 ± 0.03 eV; activation energy 4.75 ± 0.03 eV

C/C(N)=[C:1]1\C=C[CH2:2]1 → CC(N)=[C:1]=CC=[CH2:2] (ring opening): broken C1–C2; ΔE = 0.18 ± 0.02 eV; activation energy 1.84 ± 0.02 eV

N/C(=C1/C=[CH:2]C1)[CH3:1] → NC(C1=C[CH2:2]C1)=[CH2:1] ([1,5] hydrogen shift): broken C1–H3; formed C2–H3; ΔE = -0.11 ± 0.02 eV; activation energy 3.28 ± 0.02 eV

N/[C:2]([CH3:1])=[C:3]1/C=CC1 → N[C@@H:2]1[CH2:1][C@@:3]12C=CC2 (rearrangement): broken C1–H4; formed C1–C3, C2–H4; ΔE = 0.71 ± 0.02 eV; activation energy 3.45 ± 0.09 eV

C/[C:1](N)=C1\C=C[CH2:2]1 → C[CH:1](N)C1=CC=[CH:2]1 ([1,5] hydrogen shift): broken C2–H3; formed C1–H3; ΔE = 1.76 ± 0.02 eV; activation energy 3.76 ± 0.02 eV